Computed reactions and barriers (electronic energies, gas phase; reactants and products apart; closed-shell steps only; from a machine-learned potential)

reactant: CO[CH:4]=[CH2:3].ClC[CH2:1]C(Cl)=[O:2]
product: CO[CH:4]([O:2]/C(Cl)=[CH:1]\CCl)[CH3:3]
bonds: broken C1–H5; formed O2–C4, H5–C3
barrier: 32.6 ± 0.7 kcal/mol
reaction energy: -2.0 ± 0.7 kcal/mol

reactant: CO[CH:4]=[CH2:3].O=[C:1](CCCl)[Cl:2]
product: CO[CH:4]([Cl:2])[CH2:3][C:1](=O)CCCl
bonds: broken C1–Cl2; formed C1–C3, Cl2–C4
barrier: 33.1 ± 0.7 kcal/mol
reaction energy: -20.4 ± 0.7 kcal/mol

reactant: C=CO[CH3:3].ClCC[C:1](Cl)=[O:2]
product: C=CO[CH2:3][C:1](Cl)(CCCl)[OH:2]
bonds: broken C3–H4; formed C1–C3, O2–H4
barrier: 85.5 ± 0.7 kcal/mol
reaction energy: -8.3 ± 0.7 kcal/mol

reactant: CC/C(=C/[Si:1](C)([CH3:2])[OH:3])SC
product: CC/C(=C/[Si:1](C)=[O:3])SC.[CH4:2]
bonds: broken Si1–C2, O3–H4; formed C2–H4
barrier: 69.1 ± 0.7 kcal/mol
reaction energy: 38.2 ± 0.7 kcal/mol

reactant: CC/[C:1](=C/[Si](C)(C)O)[S:2][CH3:3]
product: CC/[CH:1]=C/[Si](C)(C)O.[S:2]=[CH2:3]
bonds: broken C1–S2, C3–H4; formed C1–H4
barrier: 77.3 ± 2.1 kcal/mol
reaction energy: 30.1 ± 0.7 kcal/mol

reactant: CC/[C:1](SC)=[CH:2]/[Si](C)(C)[OH:3]
product: CC[C@H:1](SC)[C@H:2]1[Si](C)(C)[O:3]1
bonds: broken O3–H4; formed C1–H4, C2–O3
barrier: 80.9 ± 0.7 kcal/mol
reaction energy: 34.3 ± 0.7 kcal/mol

reactant: CS/C(=C\[Si:2](C)(O)[CH3:3])[CH2:1]C
product: CSC(/C=[Si:2](/C)O)=[CH:1]/C.[CH4:3]
bonds: broken C1–H4, Si2–C3; formed C3–H4
barrier: 93.2 ± 0.7 kcal/mol
reaction energy: 45.2 ± 0.7 kcal/mol

reactant: CC/C(SC)=[CH:1]/[Si:2](C)(O)[CH3:3]
product: CCC(SC)=[C:1]=[Si:2](C)O.[CH4:3]
bonds: broken C1–H4, Si2–C3; formed C3–H4
barrier: 99.7 ± 0.7 kcal/mol
reaction energy: 56.3 ± 0.7 kcal/mol

reactant: CS/[C:2]([CH2:1]C)=[CH:3]\[Si](C)(C)O
product: CS[C:2]#[C:3][Si](C)(C)O.C[CH3:1]
bonds: broken C1–C2, C3–H4; formed C1–H4
barrier: 109.9 ± 0.7 kcal/mol
reaction energy: 28.5 ± 0.7 kcal/mol

reactant: O=C(Cl)Cc1c[cH:1][cH:2]s1.[N+](=[NH:3])=[N-:4]
product: O=C(Cl)CC1=C[C@H:1]2[C@@H:2](S1)[NH:3]N=[N:4]2
bonds: formed C1–N4, C2–N3
barrier: 29.1 ± 0.8 kcal/mol
reaction energy: -6.5 ± 0.9 kcal/mol

reactant: O=C(Cl)Cc1c[cH:1][cH:2]s1.[N+](=[NH:3])=[N-:4]
product: O=C(Cl)CC1=C[C@@H:1]2[C@H:2](S1)[N:4]=N[NH:3]2
bonds: formed C1–N3, C2–N4
barrier: 29.9 ± 0.9 kcal/mol
reaction energy: -4.8 ± 0.9 kcal/mol

reactant: O=C(Cl)C[c:1]1scc[cH:2]1.[N+](=[NH:3])=[N-:4]
product: O=C(Cl)C[C@@:1]12SC=C[C@@H:2]1[N:4]=N[NH:3]2
bonds: formed C1–N3, C2–N4
barrier: 30.4 ± 0.8 kcal/mol
reaction energy: -8.3 ± 0.9 kcal/mol

reactant: O=C(Cl)C[c:1]1scc[cH:2]1.[N+](=[NH:3])=[N-:4]
product: O=C(Cl)C[C@:1]12SC=C[C@H:2]1[NH:3]N=[N:4]2
bonds: formed C1–N4, C2–N3
barrier: 32.8 ± 0.8 kcal/mol
reaction energy: -5.5 ± 0.9 kcal/mol

reactant: O=C(Cl)Cc1c[cH:1][cH:2]s1.[N+](=[NH:3])=[N-:4]
product: O=C(Cl)CC1=C[CH:1]([N:4]=[N+]=[N-:3])[CH2:2]S1
bonds: broken N3–H5; formed C1–N4, C2–H5
barrier: 33.2 ± 0.9 kcal/mol
reaction energy: 1.4 ± 0.8 kcal/mol